Calculated reactions, lowest barriers found (electronic energies, gas phase; products apart; from a machine-learned potential, ±2 kJ/mol)

# CCC/N=C/COC

| product | barrier (kJ/mol) | reaction energy (kJ/mol) | kind |
|---|---|---|---|
| C=CNCCC.C=O | 225 | 48 | loss of formaldehyde |
| C=C.C=NCCOC | 248 | 122 | loss of ethylene |
| CCCN/C=C/OC | 282 | 19 | [1,3] hydrogen shift |
| C=CCNCCOC | 285 | 35 |  |
| C=C=NCCC.CO | 338 | 84 | loss of methanol |